Easiest reactions found, calculated (gas phase, electronic energies; products apart, ions in contact)

Reactions of C=NN(CCCC)OSN
→ C=NN([O-])CCCC.[NH2+]=S: activation energy 1.49 ± 0.09 eV, energy change +1.17 ± 0.09 eV
→ C/N=N\OSN.C=CCC: activation energy 2.22 ± 0.03 eV, energy change +0.46 ± 0.03 eV
→ C=NN(O)CCCC.N=S: activation energy 2.73 ± 0.03 eV, energy change +1.47 ± 0.09 eV